Computed reactant, transition state and product (gas phase, electronic energies; from a machine-learned potential, ±0.04 eV)

O=C(O)N(C(=O)O)c1ccccc1 → O=C=O.OC(O)=Nc1ccccc1 (loss of carbon dioxide)

20
reactant, positions in Å
O -1.832 -0.990 1.189
C -1.661 0.307 1.447
O -2.366 0.912 2.238
N -0.629 0.850 0.734
C 0.150 0.038 -0.165
C 1.331 -0.532 0.287
C 2.084 -1.313 -0.580
C 1.652 -1.517 -1.886
C 0.469 -0.935 -2.330
C -0.285 -0.150 -1.467
C -0.237 2.225 0.847
O 0.684 2.635 0.206
O -0.950 2.958 1.682
H -2.573 -1.270 1.739
H 1.654 -0.356 1.303
H 3.006 -1.759 -0.237
H 2.238 -2.126 -2.559
H 0.137 -1.088 -3.346
H -1.203 0.316 -1.797
H -1.646 2.397 2.090

20
transition state, 0.67 eV above the reactant
O -2.084 -0.918 1.101
C -1.665 0.321 1.302
O -2.398 1.030 2.114
N -0.603 0.781 0.739
C 0.159 -0.021 -0.158
C 1.410 -0.475 0.238
C 2.177 -1.225 -0.644
C 1.698 -1.513 -1.917
C 0.450 -1.042 -2.312
C -0.322 -0.290 -1.434
C -0.054 2.490 1.061
O 0.944 2.659 0.455
O -0.872 2.980 1.813
H -2.880 -1.045 1.632
H 1.775 -0.231 1.226
H 3.150 -1.581 -0.337
H 2.299 -2.093 -2.603
H 0.079 -1.254 -3.304
H -1.289 0.090 -1.733
H -1.950 1.934 2.157

20
product, 0.26 eV relative to the reactant
O -2.430 -0.796 0.749
C -1.774 0.318 1.091
O -2.493 1.070 1.935
N -0.618 0.655 0.707
C 0.107 -0.147 -0.202
C 1.438 -0.429 0.101
C 2.216 -1.166 -0.782
C 1.680 -1.613 -1.986
C 0.358 -1.316 -2.297
C -0.429 -0.587 -1.413
C 0.438 3.046 1.719
O 1.437 2.938 1.150
O -0.547 3.211 2.319
H -3.265 -0.803 1.228
H 1.851 -0.062 1.029
H 3.245 -1.384 -0.533
H 2.288 -2.179 -2.677
H -0.067 -1.650 -3.233
H -1.455 -0.356 -1.660
H -1.961 1.848 2.151

Changing bonds at start, saddle and product (Å; atoms numbered as listed): N4-C11 1.43, 1.82, 2.80; O13-H20 0.98, 1.54, 1.97; O3-H20 1.66, 1.01, 0.97


NN(OC(F)(F)F)C(=O)O → NNOC(F)(F)F.O=C=O (loss of carbon dioxide)

13
reactant, positions in Å
O -0.332 2.039 -0.927
C 0.377 0.978 -1.285
O 1.025 0.912 -2.287
N 0.259 -0.154 -0.422
N 1.329 -1.032 -0.478
O 0.093 0.318 0.936
C -0.953 -0.354 1.507
F -0.807 -1.664 1.452
F -0.998 0.032 2.765
F -2.108 -0.046 0.922
H -0.700 1.898 -0.048
H 2.059 -0.630 -1.053
H 1.005 -1.890 -0.900

13
transition state, 1.77 eV above the reactant
O -0.783 1.528 -1.545
C 0.430 1.246 -1.306
O 1.531 1.578 -1.597
N 0.134 -0.027 -0.382
N 0.778 -1.206 -0.739
O 0.469 0.318 0.968
C -0.529 -0.085 1.815
F -0.736 -1.393 1.762
F -0.150 0.254 3.024
F -1.683 0.511 1.529
H -0.941 0.450 -0.800
H 1.592 -0.970 -1.298
H 0.136 -1.795 -1.247

13
product, -0.29 eV relative to the reactant
O 0.278 2.994 -1.441
C 0.921 2.157 -1.914
O 1.582 1.341 -2.414
N -0.159 -0.039 -0.380
N 0.806 -1.008 -0.588
O -0.093 0.431 1.004
C -0.759 -0.369 1.860
F -0.308 -1.627 1.874
F -0.641 0.141 3.067
F -2.065 -0.450 1.553
H -1.098 -0.422 -0.453
H 1.321 -0.784 -1.424
H 0.468 -1.956 -0.562

Bond lengths, start to saddle to product (Å; atoms in order): O1-H11 0.96, 1.32, 3.81; C2-N4 1.43, 1.60, 2.89; N4-H11 2.30, 1.25, 1.02